Computed reactions, easiest found (gas phase, electronic energies; relative to separate molecules; machine-learned potential)

**C=C=CCl.CO**

| product | barrier (kcal/mol) | reaction energy (kcal/mol) |
|---|---|---|
| C=C(CCl)OC | 45 ± 1 | -36 ± 1 |
| CO/C(C)=C/Cl | 47 ± 1 | -36 ± 1 |

**C=C=C.c1c[nH]cn1**

| product | barrier (kcal/mol) | reaction energy (kcal/mol) |
|---|---|---|
| C=C1C[C@H]2C=N[C@@H]1N2 | 27 ± 1 | -16 ± 1 |
| C=C1C[C@H]2N=C[C@@H]1N2 | 27 ± 1 | -15 ± 1 |
| C=C(C)C1C=NC=N1 | 49 ± 1 | -21 ± 1 |
| C=CCC1C=NC=N1 | 50 ± 1 | -19 ± 1 |
| C=C=CC1C=NCN1 | 61 ± 1 | +5 ± 1 |

**CC(C)NC=O.NC(=O)NO**

| product | barrier (kcal/mol) | reaction energy (kcal/mol) |
|---|---|---|
| CC(C)NC(O)O/C(N)=N\O | 36 ± 1 | +19 ± 1 |
| CC(C)NC(O)OC(=N)NO | 37 ± 1 | +20 ± 1 |

**ClCC1=NNC1.NNC(N)=C=O**

| product | barrier (kcal/mol) | reaction energy (kcal/mol) |
|---|---|---|
| N=C(NN)C(=O)C1(CCl)CNN1 | 11 ± 1 | -44 ± 1 |

**C=C=CCO.CS**

| product | barrier (kcal/mol) | reaction energy (kcal/mol) |
|---|---|---|
| CSC/C=C\CO | 40 ± 2 | -34 ± 1 |
| C=CC(CO)SC | 42 ± 1 | -36 ± 1 |
| C=C(CCO)SC | 47 ± 1 | -38 ± 1 |

**C=C=CCC.c1ccncc1**

| product | barrier (kcal/mol) | reaction energy (kcal/mol) |
|---|---|---|
| C=C1[C@H]2C=C[C@H](N=C2)[C@@H]1CC | 31 ± 1 | -17 ± 1 |
| CCC#CCC1C=CC=CN1 | 43 ± 1 | +4 ± 1 |
| C=C(/C=C/C)C1C=CC=NC1 | 46 ± 1 | -7 ± 1 |
| C=C(/C=C/C)C1CC=CC=N1 | 48 ± 1 | -7 ± 1 |
| CCC#CCC1C=CC=NC1 | 51 ± 1 | +7 ± 1 |
| C#C[C@H](CC)[C@@H]1CC=CC=N1 | 52 ± 1 | +8 ± 1 |
| CCC=C=CC1C=CCC=N1 | 57 ± 1 | +9 ± 1 |

**C=C=Cc1ccco1.c1ccoc1**

| product | barrier (kcal/mol) | reaction energy (kcal/mol) |
|---|---|---|
| C=C1C=C2OC=C[C@H]2[C@@H]2C=CO[C@H]12 | 24 ± 1 | -24 ± 1 |
| C=C1C=C2OC=C[C@H]2[C@H]2OC=C[C@@H]12 | 30 ± 1 | -25 ± 1 |
| C=C1C=C2OC=C[C@H]2[C@@H]2OC=C[C@H]12 | 31 ± 1 | -25 ± 1 |
| C=C=C[C@]12C=C[C@H](O1)[C@H]1C=CO[C@H]12 | 33 ± 1 | +5 ± 1 |
| C=C=Cc1occc1C1C=CCO1 | 55 ± 1 | -4 ± 1 |
| C=C=CC1(c2ccoc2)C=CCO1 | 60 ± 1 | -1 ± 1 |

**C=C=C.O=P(O)(O)O**

| product | barrier (kcal/mol) | reaction energy (kcal/mol) |
|---|---|---|
| C=C(C)OP(=O)(O)O | 27 ± 1 | -29 ± 1 |
| C=CCOP(=O)(O)O | 34 ± 1 | -24 ± 1 |
| C#CCP(O)(O)(O)O | 50 ± 1 | +21 ± 1 |